Partners for CC(=O)Nc1cccs1: lowest computed barriers found (electronic energies, gas phase; relative to separate molecules; products apart, ions in contact; closed-shell steps only; machine-learned potential, ±0.9 kcal/mol)

barrier and reaction energy in kcal/mol
boron trifluoride → CC(=O)N(B(F)F)c1cccs1.F   33.7   +16.9
furan → CC(=O)N[C@@]12SC=C[C@@H]1[C@H]1C=C[C@@H]2O1   32.2   +4.3
hydrogen bromide → CC(=O)/[NH+]=C1/CC=CS1.[Br-]   9.0   +1.9
2-methoxybutadiene → C=CC(CN(C(C)=O)c1cccs1)OC   74.7   -11.6
performic acid → CC(=O)NC(=S)/C=C\C=O.O=CO   19.5   -42.6